Isomers, calculated energies in kcal/mol (gas phase, no zero-point energy; best shapes found; ±0.6 kcal/mol)

C=C(CCN)N[SiH2]O  0.0
NCC/C(C[SiH3])=N\O  77.6
C=C(CCN)N(O)[SiH3]  82.6
CC1(N(O)[SiH3])CCN1  88.9